Isomers by computed energy, kcal/mol (gas phase, electronic energies; best shapes found)

| isomer | energy |
|---|---|
| CC1=C(C)N=C(C=O)C1 | 0.0 |
| C=C1C/C(=C\O)N=C1C | 8.6 ± 0.6 |
| C=C1CC(C=O)=NC1C | 8.8 ± 0.6 |
| C=C1C/C(=C\[O-])[NH+]=C1C | 23.6 ± 0.6 |

---

| isomer | energy |
|---|---|
| CN[SiH](O)CC=O | 0.0 |
| CN(CC=O)[SiH2]O | 16.6 ± 0.5 |
| OC1C[SiH2]N(O)C1 | 79.1 ± 0.5 |
| CN(O)[SiH2]CC=O | 81.8 ± 0.5 |
| CN(O)[SiH2]/C=C\O | 87.5 ± 0.5 |

---

| isomer | energy |
|---|---|
| C#C/C(C)=N\C=C | 0.0 |
| C#CC(=C)CC=N | 0.6 ± 0.5 |
| C#C/C(C)=N/C=C | 3.4 ± 0.5 |
| [C-]#[N+]C(C)(C)C#C | 4.5 ± 0.5 |
| C#CC1(C)CC=N1 | 9.8 ± 0.5 |

---

| isomer | energy |
|---|---|
| CC[Si](C)(F)C=C=O | 0.0 |
| C[SiH]1CCC(O)=C1F | 55.2 ± 0.6 |
| CC[Si@@H]1CC(=O)[C@@H]1F | 71.3 ± 0.6 |
| CC[SiH](C)C(F)=C=O | 76.2 ± 0.6 |
| C[C@@H]1[Si@H](C)[C@]1(F)C=O | 84.6 ± 0.6 |

---

| isomer | energy |
|---|---|
| O=C1CCC(O)(F)C1 | 0.0 |
| CC/C(F)=C/C(=O)O | 5.9 ± 0.6 |
| CCC(O)(F)C=C=O | 20.6 ± 0.6 |
| CCC1(F)C=C(O)O1 | 39.3 ± 0.6 |

---

| isomer | energy |
|---|---|
| NP1OCC=C1S | 0.0 |
| [NH2+]=P1=C([S-])CCO1 | 2.4 ± 0.5 |
| SC12CCOP1N2 | 14.8 ± 0.5 |
| [NH2+]=[PH]1OCC=C1[S-] | 16.2 ± 0.5 |
| NC1COP=C1S | 18.5 ± 0.5 |
| N=P/C(S)=C\CO | 39.7 ± 0.5 |

---

| isomer | energy |
|---|---|
| S[C@@H]1CC[C@@H](Oc2ccccc2)C1 | 0.0 |
| S[C@@H]1C[C@@H]2[C@H](C1)OC1=CCC=C[C@@H]12 | 14.0 ± 0.9 |
| CCC(CC=S)Oc1ccccc1 | 14.9 ± 0.9 |

---

| isomer | energy |
|---|---|
| O=C/C=C1\C=CC1 | 0.0 |
| C=CC=C=CC=O | 2.8 ± 0.3 |
| C#CC/C=C\C=O | 10.4 ± 0.3 |
| C1=C[C@@]23C[C@@H]2[C@@H]3O1 | 22.9 ± 0.3 |
| O=CCC1=CC=C1 | 39.5 ± 0.3 |
| C1=CC2=CC(C2)O1 | 53.6 ± 0.3 |

---

| isomer | energy |
|---|---|
| c1coc(C2CCCC2)c1 | 0.0 |
| C1=CC(=C2CCCC2)OC1 | 12.6 ± 0.4 |
| O=C/C=C\C=C1CCCC1 | 13.4 ± 0.4 |
| C=C=CC(=O)C1CCCC1 | 25.1 ± 0.4 |
| C1=C[C@@]2(OC1)[C@@H]1CC[C@H]2C1 | 27.0 ± 0.4 |
| O=CC=C=CC1CCCC1 | 29.2 ± 0.5 |
| O=CCC#CC1CCCC1 | 32.7 ± 0.4 |

---

| isomer | energy |
|---|---|
| C=C=C(F)C1C=NC1 | 0.0 |
| C=C/C=N/CC#CF | 8.3 ± 0.6 |
| FC#CCN1C=CC1 | 28.6 ± 0.6 |